Easiest reactions found, calculated (electronic energies, gas phase; products apart; closed-shell steps only; machine-learned potential)

**C=C=C(C)CC1=CCO1**

| product | barrier (kcal/mol) | reaction energy (kcal/mol) | kind |
|---|---|---|---|
| C=C=C(C)CC(=O)C=C | 27.7 ± 0.4 | -26.7 ± 0.4 | ring opening |
| C#CCC(C)=C=C.C=O | 75.8 ± 0.4 | 22.0 ± 0.4 | retro-[2+2] cycloaddition |

**COC#CC(C)C=C=C=O**

| product | barrier (kcal/mol) | reaction energy (kcal/mol) | kind |
|---|---|---|---|
| CC(=C=O)[C@H]1C(=C=O)[C@H]1C | 56.5 ± 2.2 | -40.0 ± 0.4 |  |
| CO[C]C1C(=C=O)C=C1C | 63.8 ± 0.5 | 21.0 ± 0.4 |  |